Computed reactions, easiest found (electronic energies, gas phase; reactants and products apart; ±0.5 kcal/mol)

Start: Br.C#CC/C=C/C

| product | reaction energy (kcal/mol) | barrier (kcal/mol) | kind |
|---|---|---|---|
| C=C1C[C@H]1[C@H](C)Br | -18 | 29 |  |
| C#CCCC(C)Br | -23 | 31 | addition |
| C#CCC(Br)CC | -22 | 33 | addition |
| C=C(Br)C/C=C/C | -33 | 34 | addition |
| C/C=C/C/C=C/Br | -31 | 41 | addition |

* * *

Start: Br.C=C(C)C(=O)OC

| product | reaction energy (kcal/mol) | barrier (kcal/mol) | kind |
|---|---|---|---|
| CO/C(O)=C(\C)CBr | 6 | 12 | addition |
| C=C(C)C(O)(Br)OC | 6 | 15 | addition |
| COC(=O)C(C)(C)Br | -19 | 34 | addition |
| COC(=O)C(C)CBr | -19 | 39 | addition |

* * *

Start: Br.C/C=C/P(C)C

| product | reaction energy (kcal/mol) | barrier (kcal/mol) | kind |
|---|---|---|---|
| CCC(Br)P(C)C | -20 | 21 | addition |
| CC(Br)CP(C)C | -21 | 30 | addition |
| C/C(Br)=C/P(C)C.[H][H] | 15 | 82 |  |